Calculated reactions (electronic energies, gas phase; relative to separate molecules; closed-shell steps only)

Reactions of BC(C)(N)C(C)(C)O
- C[BH2-]C(=[NH2+])C(C)(C)O: Ea = 38 ± 2 kJ/mol
- CC(=[NH2+])[BH2-]C(C)(C)O: Ea = 65 ± 2 kJ/mol
- [BH3-]CC(=[NH2+])C(C)(C)O: Ea = 86 ± 2 kJ/mol
- BC(C)(N)C(C)=O.C: Ea = 360 ± 2 kJ/mol

Reactions of Cn1[c-][n+](C)cc1C1CCC1
- Cc1nc(C2CCC2)cn1C: Ea = 251 ± 3 kJ/mol
- C=CC(C)c1c[n+](C)[c-]n1C: Ea = 330 ± 9 kJ/mol
- CN[C]N(C)C=C=C1CCC1: Ea = 466 ± 3 kJ/mol

Reactions of C[C@H]1O[C@H]2CO[C@@H]1S2
- C[C@H]1OC=CO[C@@H]1S: Ea = 217 ± 3 kJ/mol
- CC1=COCC(S)O1: Ea = 222 ± 3 kJ/mol
- C[C@@H](O)[C@@H]1OC=CS1: Ea = 270 ± 3 kJ/mol
- C[C@H](C=O)O[C@H]1CS1: Ea = 275 ± 2 kJ/mol
- C=C[C@@H]1OC[C@H](O)S1: Ea = 281 ± 2 kJ/mol
- C[C@@H]1[C]S[C@H](CO)O1: Ea = 314 ± 2 kJ/mol
- C[C@]12CS[C@H](CO1)O2: Ea = 354 ± 2 kJ/mol

Reactions of CC(=S)N1CO1.N#CC=C1SS1
- CC1=NCOC(C=C2SS2)=NS1: Ea = 112 ± 9 kJ/mol